Calculated barriers (gas phase, no zero-point energy; from a machine-learned potential)

reaction, barrier (kJ/mol)
[N-]=[N+]=N/C=C/c1ccccc1>>C1=NN=NC1c1ccccc1,126 ± 3
[N-]=[N+]=N/C=C/c1ccccc1>>C1=NC1c1ccccc1.N#N,127 ± 9
[N-]=[N+]=N/C=C/c1ccccc1>>C#Cc1ccccc1.[N-]=[N+]=N,251 ± 3
[N-]=[N+]=N/C=C/c1ccc([N+](=O)[O-])cc1>>N#N.O=[N+]([O-])c1ccc(C2C=N2)cc1,126 ± 9
[N-]=[N+]=N/C=C/c1ccc([N+](=O)[O-])cc1>>[N-]=[N+]=N/C=C/c1ccc(ON=O)cc1,273 ± 4
[N-]=[N+]=N/C=C/CC(=O)O>>O=C(O)CC1C=NN=N1,136 ± 3
[N-]=[N+]=N/C=C/CC(=O)O>>N#N.O=C(O)CC1C=N1,138 ± 3
[N-]=[N+]=N/C=C/CC(=O)O>>[N-]=[N+]=NC1CCC(=O)O1,258 ± 3
[N-]=[N+]=N/C=C/CC(=O)O>>N=NN=C=CCC(=O)O,277 ± 3
CC(=O)N/C=C\N=[N+]=[N-]>>CC(=O)NC1C=N1.N#N,129 ± 9
CC(=O)N/C=C\N=[N+]=[N-]>>CC(=O)NC1C=NN=N1,169 ± 3